Isomers by computed energy, kcal/mol (gas phase, electronic energies; best shapes found; ±0.6 kcal/mol)

isomer,energy
C#C[C@@H]1SCOC[C@H]1C,0
C=C=CC(C)COC=S,2
CC1C=C=CSCOC1,3
C#CC(SCO)C(=C)C,11
C=C=CSCOCC=C,22
CC1C2C[C-]3C1[S+]3CO2,27

isomer,energy
CC1C=C(N)CCN1,0
C=C(N)CC/N=C/C,12
C=C/C=C(/N)CCN,13
C=NC(C)CC(=C)N,16
C[C@@H]1C[C@@]2(N)CCN12,29

isomer,energy
C=C(C)C(Cl)CCC[O-],0
[CH2-]/C(C)=C(/Cl)CCCO,3
C=C(C)C(Cl)C[CH-]CO,22
C=C(C)OCCC[CH-]Cl,30

isomer,energy
CCCC#CCC(=N)C(C)N,0
CCC=C=CC/C(N)=C(\C)N,1
CCC=C=C1C[C@@]1(N)[C@H](C)N,22